Computed reactions, easiest found (gas phase, no zero-point energy)

Start: CC1NOC=NC(=O)O1
1. C/C=N/O/C=N\C(=O)O; barrier 110 ± 3 kJ/mol; energy change -33 ± 3 kJ/mol
2. CC(=N)OC(=O)NC=O; barrier 152 ± 3 kJ/mol; energy change -220 ± 3 kJ/mol
3. CC(=O)NOCN=C=O; barrier 211 ± 3 kJ/mol; energy change -46 ± 3 kJ/mol
4. C[C@H]1O[C@]2(O)N=CON12; barrier 251 ± 3 kJ/mol; energy change +37 ± 3 kJ/mol
5. C#[N+]C(=O)OC(C)N[O-]; barrier 269 ± 9 kJ/mol; energy change +243 ± 9 kJ/mol  (ring opening)